Lowest calculated barriers found (gas phase, no zero-point energy; relative to separate molecules; products apart, ions in contact; closed-shell steps only)

# C=CC(O)(CC)N(N)C=N

| product | barrier (eV) | reaction energy (eV) |
|---|---|---|
| CC[C@]1(O)[C@@H](C)N=CN1N | 2.53 ± 0.03 | -0.75 ± 0.03 |
| C/C=C(/O)CC.N=C=NN | 2.98 ± 0.03 | 0.95 ± 0.03 |
| C=C.CCC(=O)N(N)C=N | 3.79 ± 0.03 | -0.04 ± 0.03 |


# C=CC(=O)O.CSC(=O)CO

| product | barrier (eV) | reaction energy (eV) |
|---|---|---|
| C=CC(=O)OC(=O)CO.CS | 1.32 ± 0.03 | 0.48 ± 0.03 |
| CS/C(=C\O)OCCC(=O)O | 1.88 ± 0.03 | 0.07 ± 0.03 |
| C=CC(=O)OCC(=O)SC.O | 2.11 ± 0.03 | -0.03 ± 0.03 |
| CSC(=O)COCCC(=O)O | 2.24 ± 0.03 | -0.60 ± 0.03 |
| CSC(=O)COC(C)C(=O)O | 2.36 ± 0.03 | -0.60 ± 0.03 |
| C=C=C(O)OC(O)(CO)SC | 2.59 ± 0.03 | 2.00 ± 0.03 |
| O=C(CO)SCCC=C(O)O | 4.00 ± 0.03 | 0.09 ± 0.03 |


# C=C[C@H](Cl)O[C@H](C)O

| product | barrier (eV) | reaction energy (eV) |
|---|---|---|
| C=CC(O)Cl.CC=O | 2.14 ± 0.02 | 0.62 ± 0.02 |
| C/C=C\Cl.CC(=O)O | 2.17 ± 0.02 | -0.49 ± 0.02 |
| C[C@@H]1O[C@H](C)[C@H](Cl)O1 | 2.61 ± 0.02 | -0.52 ± 0.02 |
| C[C@@H]1OCC[C@H](Cl)O1 | 3.09 ± 0.03 | -0.44 ± 0.02 |
| C=COC(Cl)C=C.O | 3.12 ± 0.02 | 0.99 ± 0.02 |


# Cc1nccn1C.NC(S)=C=C=O

| product | barrier (eV) | reaction energy (eV) |
|---|---|---|
| Cc1[nH]cc[n+]1C.NC(=S)C#C[O-] | -0.39 ± 0.04 | -0.67 ± 0.04 |
| C[C@H]1N=C[C@H](SC(N)=C=C=O)N1C | 1.20 ± 0.04 | 0.20 ± 0.04 |
| CC1=NCC(C(=C=O)C(=N)S)N1C | 1.33 ± 0.04 | -0.52 ± 0.04 |


# C=C(/C(F)=C\C)C(C)(C)C

| product | barrier (eV) | reaction energy (eV) |
|---|---|---|
| C=C/C(F)=C(\C)C(C)(C)C | 1.71 ± 0.03 | 0.04 ± 0.03 |
| CC=C=C(CF)C(C)(C)C | 3.17 ± 0.03 | 0.54 ± 0.03 |
| C=C(C)C.C=C=C(F)CC | 3.20 ± 0.03 | 1.64 ± 0.03 |


# CC/N=C(/CC)SOC

| product | barrier (eV) | reaction energy (eV) |
|---|---|---|
| C=O.CCNC(=S)CC | 2.25 ± 0.03 | -0.45 ± 0.03 |
| C/C=N/C(=S)CC.CO | 2.75 ± 0.09 | 0.02 ± 0.03 |
| C/C=C(/NCC)SOC | 2.82 ± 0.03 | 0.26 ± 0.03 |
| C=C.CCC(=N)SOC | 2.97 ± 0.03 | 0.85 ± 0.03 |


# CNC(CF)CCOC=O

| product | barrier (eV) | reaction energy (eV) |
|---|---|---|
| CN(C=O)C(CF)CCO | 2.20 ± 0.03 | -0.13 ± 0.03 |
| C=CC(CF)NC.O=CO | 2.43 ± 0.03 | 0.62 ± 0.03 |
| CNCC(F)CCOC=O | 2.57 ± 0.03 | -0.09 ± 0.03 |
| C=C(CCOC=O)NC.F | 2.90 ± 0.03 | 0.25 ± 0.03 |
| C[NH2+]C([CH-]F)CCOC=O | 3.16 ± 0.03 | 2.91 ± 0.03 |
| C/N=C/CF.CCOC=O | 4.64 ± 0.03 | 0.73 ± 0.03 |


# CSC1=CC1(C)F

| product | barrier (eV) | reaction energy (eV) |
|---|---|---|
| CS[C]/C=C(\C)F | 1.20 ± 0.02 | 0.49 ± 0.02 |
| C=C1C=C1SC.F | 1.63 ± 0.02 | 1.00 ± 0.02 |


# C=CC(=S)C=N.N=C=CCOF

| product | barrier (eV) | reaction energy (eV) |
|---|---|---|
| N#CC(CCC(=S)C=N)COF | 0.70 ± 0.04 | -1.98 ± 0.04 |


# CC[C@](N)(S)[C@](C)(N)Cl

| product | barrier (eV) | reaction energy (eV) |
|---|---|---|
| CC[C@]([NH3+])([S-])[C@](C)(N)Cl | 1.41 ± 0.03 | 0.76 ± 0.03 |


# C#CS/C=C/C.O/C=C(\O)C=S

| product | barrier (eV) | reaction energy (eV) |
|---|---|---|
| C=C(S/C=C/C)C(O)C(=O)C=S | 1.34 ± 0.04 | -1.40 ± 0.04 |
| C=C(S/C=C/C)C(O)(C=O)C=S | 1.41 ± 0.04 | -1.28 ± 0.04 |


# COC[NH2+]Cc1ccco1

| product | barrier (eV) | reaction energy (eV) |
|---|---|---|
| COC[NH2+]CC#CCC=O | 4.48 ± 0.03 | 1.39 ± 0.03 |